Calculated reactions, lowest barriers found (electronic energies, gas phase; reactants and products apart; closed-shell steps only; from a machine-learned potential)

reactant: CCC12CN1P2.CN(S)OP
product: CCC1(PON(C)S)CN1P
barrier: 43.8 ± 0.8 kcal/mol
reaction energy: -27.9 ± 0.8 kcal/mol

---

reactant: C1=NC2=C(C1)S2.CNB(C)CO
product: C=[NH+][B-](C)(CO)C12N=CCC1S2
barrier: 5.8 ± 0.9 kcal/mol
reaction energy: -62.5 ± 0.8 kcal/mol

---

reactant: CCC(=N)N=N.O=C1N2CC12Br
product: C/C=C(/N=N)N[C@@]1(O)N2C[C@]21Br
barrier: 29.7 ± 0.8 kcal/mol
reaction energy: -5.7 ± 0.8 kcal/mol

reactant: CCC(=N)N=N.O=C1N2CC12Br
product: CC/C(N=N)=N\[C@@]1(O)N2C[C@]21Br
barrier: 35.9 ± 0.9 kcal/mol
reaction energy: -13.1 ± 0.8 kcal/mol

reactant: CCC(=N)N=N.O=C1N2CC12Br
product: CCC1=NN[C@@]2(ON1)N1C[C@]12Br
barrier: 50.3 ± 0.8 kcal/mol
reaction energy: 8.2 ± 0.9 kcal/mol

---

reactant: C=C(O)C(=O)C(=N)NC
product: CNC(=N)C1(O)CC1=O
barrier: 40.8 ± 0.6 kcal/mol
reaction energy: 31.1 ± 0.6 kcal/mol

reactant: C=C(O)C(=O)C(=N)NC
product: C=C(O)C1(O)N/C1=N\C
barrier: 56.9 ± 0.6 kcal/mol
reaction energy: 42.4 ± 0.6 kcal/mol

reactant: C=C(O)C(=O)C(=N)NC
product: C=C=O.CNC(=N)C=O
barrier: 105.6 ± 0.7 kcal/mol
reaction energy: 22.4 ± 0.6 kcal/mol

---

reactant: CCC(=S)/N=C1\OC1=S
product: CCC(=S)/N=C1\SC1=O
barrier: 5.4 ± 0.6 kcal/mol
reaction energy: -20.7 ± 0.6 kcal/mol

reactant: CCC(=S)/N=C1\OC1=S
product: C=C.S=C=NC1OC1=S
barrier: 48.6 ± 0.7 kcal/mol
reaction energy: 8.5 ± 0.7 kcal/mol

---

reactant: CC1=C(C)CSCC1
product: C=C(C)C(=C)CCS
barrier: 65.4 ± 2.1 kcal/mol
reaction energy: 17.2 ± 0.6 kcal/mol

reactant: CC1=C(C)CSCC1
product: C=C(C)C(C)CC=S
barrier: 67.3 ± 0.6 kcal/mol
reaction energy: 18.9 ± 0.6 kcal/mol

reactant: CC1=C(C)CSCC1
product: C=C(C)C1(C)CCS1
barrier: 68.9 ± 2.1 kcal/mol
reaction energy: 16.3 ± 0.6 kcal/mol

reactant: CC1=C(C)CSCC1
product: C=C/C(C)=C(/C)CS
barrier: 75.9 ± 0.6 kcal/mol
reaction energy: 17.2 ± 0.6 kcal/mol

reactant: CC1=C(C)CSCC1
product: CC1(C2(C)CS2)CC1
barrier: 78.8 ± 2.1 kcal/mol
reaction energy: 20.6 ± 0.6 kcal/mol

reactant: CC1=C(C)CSCC1
product: CC/C(C)=C(/C)C=S
barrier: 79.7 ± 2.1 kcal/mol
reaction energy: 13.0 ± 0.6 kcal/mol

reactant: CC1=C(C)CSCC1
product: CC1=C(C)C(C)SC1
barrier: 85.7 ± 0.6 kcal/mol
reaction energy: -3.4 ± 0.6 kcal/mol

---

reactant: C=CC1(Cl)CC1.C[C@@H]1NN[C@@H]1O
product: C[C@H]1[C@@H](O)NN1CCC1(Cl)CC1
barrier: 45.5 ± 0.8 kcal/mol
reaction energy: -22.4 ± 0.8 kcal/mol

---

reactant: NC/N=C1/CCCC(=O)O1
product: NCN1C(=O)CCCC1=O
barrier: 56.1 ± 0.7 kcal/mol
reaction energy: -24.4 ± 0.7 kcal/mol

reactant: NC/N=C1/CCCC(=O)O1
product: N/C=N/C(=O)CCCC=O
barrier: 58.6 ± 0.7 kcal/mol
reaction energy: 2.0 ± 0.7 kcal/mol

reactant: NC/N=C1/CCCC(=O)O1
product: N/C=N/[C@@]12CCC[C@]1(O)O2
barrier: 61.8 ± 0.7 kcal/mol
reaction energy: 16.2 ± 0.7 kcal/mol

reactant: NC/N=C1/CCCC(=O)O1
product: NCNC(=O)CCC=C=O
barrier: 62.5 ± 0.7 kcal/mol
reaction energy: 10.4 ± 0.7 kcal/mol

reactant: NC/N=C1/CCCC(=O)O1
product: NC/N=C1/CCC=C(O)O1
barrier: 74.4 ± 0.7 kcal/mol
reaction energy: 18.4 ± 0.7 kcal/mol